Calculated reaction energies (electronic energies, gas phase; relative to the pair in contact; products in contact; machine-learned potential)

COCc1ccc(C)cc1.[Br-]

| product | reaction energy (kcal/mol) | kind |
|---|---|---|
| CBr.Cc1ccc(C[O-])cc1 | 47.4 ± 0.8 | substitution at carbon |

COC[N+](=O)[O-].[Br-]

| product | reaction energy (kcal/mol) | kind |
|---|---|---|
| COCBr.O=N[O-] | 19.8 ± 0.7 | substitution at carbon |
| CO/C=[N+](\[O-])O.[Br-] | 10.4 ± 0.5 | hydrogen shift, carried by another molecule |
| C=O.CBr.O=N[O-] | 23.2 ± 0.7 | loss of bromomethane |
| COCN=O.[O-]Br | 63.1 ± 0.7 | substitution at oxygen |

COCC(F)F.[Br-]

| product | reaction energy (kcal/mol) | kind |
|---|---|---|
| CBr.[O-]CC(F)F | 41.6 ± 0.5 | substitution at carbon |
| COCC(F)Br.[F-] | 43.5 ± 0.6 | substitution at carbon |
| C[O-].FC(F)CBr | 49.2 ± 0.5 | substitution at carbon |
| OCCC(F)F.[Br-] | -18.1 ± 0.5 |  |

CCOC.[Br-]

| product | reaction energy (kcal/mol) | kind |
|---|---|---|
| CBr.CC[O-] | 48.0 ± 0.4 | substitution at carbon |
| CCBr.C[O-] | 50.4 ± 0.4 | substitution at carbon |
| C=C.CO.[Br-] | 7.1 ± 0.4 | loss of ethylene |